Isomers by computed energy, kcal/mol (gas phase, electronic energies; best shapes found; machine-learned potential, ±0.7 kcal/mol)

Cc1c(O)oc(CCl)c1C  0.0
CC(=O)/C(C)=C(/C)C(=O)Cl  0.1
C=C1OC(O)(Cl)C(C)=C1C  1.4
Cc1c(Cl)oc(CO)c1C  6.0
C=C1OC(O)=C(C)C1(C)Cl  10.2

Br[C@H]1[C@@H]2C[SiH2][C@H]1CCO2  0.0
C=C[C@@H]1[SiH2]C[C@H](O)[C@@H]1Br  7.3
C=CC(CBr)[SiH2]CC=O  12.6
C=C[C@H]([SiH2]C)[C@@H](Br)C=O  15.2
C=C[C@@H]1[SiH2]C[C@H]([OH2+])[C-]1Br  92.1